Computed activation energies (electronic energies, gas phase; relative to separate molecules; from a machine-learned potential, ±0.6 kcal/mol)

Reactant: C1=CCC1.[CH2-][S+](C)C
Product: C1C[C@@H]2C[C@H]12.CSC
Barrier: 26.3 kcal/mol

Reactant: C1=CCC1.[CH2-][S+](C)C
Product: [CH2-][S+](C)CC1CCC1
Barrier: 31.3 kcal/mol